Computed reactions and their energies (gas phase, electronic energies; products apart, ions in contact; closed-shell steps only; from a machine-learned potential)

reaction, reaction energy (kcal/mol)
CC(C)BCCCO>>B=C(C)C.CCCO  46.0 ± 0.6
CC(C)BCCCO>>CC(C)CBCCO  -3.1 ± 0.6
CC(C)BCCCO>>C=CCBC(C)C.O  10.3 ± 0.6
CC(C)BCCCO>>C=CC[BH-]([OH2+])C(C)C  -3.5 ± 0.6
CC(C)BCCCO>>C=CBC(C)C.CO  22.4 ± 0.6
CC(C)BCCCO>>C=O.CCBC(C)C  18.3 ± 0.6
CC1=C[SiH2]C(N)(N)CC1=O>>C=C(O)/C(C)=C\[SiH2]C(=N)N  10.2 ± 0.7
CC1=C[SiH2]C(N)(N)CC1=O>>CC1=C[SiH2]C(=N)CC1=O.N  12.9 ± 0.7
CC1=C[SiH2]C(N)(N)CC1=O>>CC1=C[SiH2]C(N)(N)C=C1O  12.7 ± 0.7
C=C(C#CCC)OCC>>C=C.CCC#CC(C)=O  8.1 ± 0.4
C=C(C#CCC)OCC>>CC=C=C=C(C)OCC  4.8 ± 0.4
C=C(C#CCC)OCC>>C=CC#CCC.CC=O  8.0 ± 0.4
C=C(C#CCC)OCC>>C#CC(=C)OCC.C=C  30.5 ± 0.4
NCCC(N=O)Oc1ccccc1>>C=CC(N=O)Oc1ccccc1.N  17.0 ± 0.9
C=C(C)C(CN(C)C)N=O>>C=C(C)/C(CN(C)C)=N/O  -19.5 ± 0.7
C=C(C)C(CN(C)C)N=O>>C=C(C)C(C=[N+](C)C)N[O-]  35.1 ± 2.1
C=C(C)C(CN(C)C)N=O>>C=C(C)/C(CN(C)C)=[NH+]\[O-]  -10.9 ± 0.7
C=C(C)C(CN(C)C)N=O>>CC1CON=C1CN(C)C  -28.7 ± 0.7
C=C(C)C(CN(C)C)N=O>>C#CC.CN(C)C/C=N\O  21.4 ± 0.7
C=C(C)C(CN(C)C)N=O>>C=C(C)/C(CN(C)C)=N\O  -16.8 ± 0.7
O=P([O-])(O)OCC1CC1>>C=C1CC1.O=P([O-])(O)O  20.2 ± 0.6
O=P([O-])(O)OCC1CC1>>[CH2-]C1COP(=O)(O)OC1  49.3 ± 0.7
O=P([O-])(O)OCC1CC1>>[CH2-]CC1COP(=O)(O)O1  55.5 ± 0.7
O=P([O-])(O)OCC1CC1>>[O-]P1(O)(O)OCC2CC21  36.3 ± 0.6
O=P([O-])(O)OCC1CC1>>C=CCCOP(=O)([O-])O  -6.5 ± 0.6
COC(=O)CBS(C)=O>>COC(=O)CBC[SH]=O  5.4 ± 0.6
COC(=O)CBS(C)=O>>COC(=O)C[BH-]1C[S+]1O  -20.1 ± 0.6
COC(=O)CBS(C)=O>>CO/C(O)=C/BS(C)=O  9.8 ± 0.6
COC(=O)CBS(C)=O>>COC(=O)C[B-]#S(C)=[OH+]  47.9 ± 0.6
COC(N)(CSC)OC>>CO.COC(=N)CSC  7.6 ± 0.6
COC(N)(CSC)OC>>CO.CO/C(N)=C/SC  19.5 ± 0.6
COC(N)(CSC)OC>>COC(=CSC)OC.N  22.6 ± 0.6
COC(N)(CSC)OC>>COC(=N)OC.CSC  8.1 ± 0.6